Computed reactions, easiest found (gas phase, electronic energies; reactants and products apart; closed-shell steps only; from a machine-learned potential)

Start: C=C(C(N)=O)C(N)=O
  C=C(C(=N)O)C(N)=O   barrier 46 ± 1 kcal/mol, ΔE 14 ± 1 kcal/mol  ([1,3] hydrogen shift)
  C=C1C(=O)NC1(N)O   barrier 52 ± 1 kcal/mol, ΔE 34 ± 1 kcal/mol
  NC(=O)C1=C(N)OC1   barrier 53 ± 1 kcal/mol, ΔE 33 ± 1 kcal/mol  (ring closure (ring of 4))
  NCC(=C=O)C(N)=O   barrier 58 ± 1 kcal/mol, ΔE 23 ± 1 kcal/mol  ([1,3] shift of a group)
  C=C=C(N)O.N=C=O   barrier 63 ± 1 kcal/mol, ΔE 60 ± 1 kcal/mol  (loss of isocyanic acid)
  CC1(C(N)=O)NC1=O   barrier 75 ± 1 kcal/mol, ΔE 33 ± 1 kcal/mol
  C=CC(N)=O.N=C=O   barrier 83 ± 1 kcal/mol, ΔE 20 ± 1 kcal/mol  (loss of isocyanic acid)

Start: CN(C)C(O)CO
  CNC.O=CCO   barrier 37 ± 1 kcal/mol, ΔE 15 ± 1 kcal/mol  (loss of dimethylamine)
  CN(C)/C=C/O.O   barrier 58 ± 1 kcal/mol, ΔE 16 ± 1 kcal/mol  (loss of water)
  CNC.O/C=C\O   barrier 67 ± 1 kcal/mol, ΔE 22 ± 1 kcal/mol  (loss of dimethylamine)
  C=C(O)N(C)C.O   barrier 80 ± 1 kcal/mol, ΔE 7 ± 1 kcal/mol  (loss of water)
  CN(C)C(O)C=O.[H][H]   barrier 95 ± 1 kcal/mol, ΔE 25 ± 1 kcal/mol  (loss of hydrogen)
  C=O.CN(C)CO   barrier 99 ± 1 kcal/mol, ΔE 23 ± 1 kcal/mol  (loss of formaldehyde)

Start: C=NSC
  C=N.C=S   barrier 58 ± 1 kcal/mol, ΔE 21 ± 1 kcal/mol
  CCN=S   barrier 72 ± 2 kcal/mol, ΔE 14 ± 2 kcal/mol  ([1,3] shift of a group)
  [CH]NSC   barrier 82 ± 1 kcal/mol, ΔE 41 ± 1 kcal/mol  ([1,2] hydrogen shift)

Start: CC#CC(C)=S
  C=C=C=C(C)S   barrier 54 ± 1 kcal/mol, ΔE 13 ± 1 kcal/mol  ([1,5] hydrogen shift)
  C=C(S)C#CC   barrier 59 ± 1 kcal/mol, ΔE 5 ± 1 kcal/mol  ([1,3] hydrogen shift)
  C=CC1=C(C)S1   barrier 70 ± 1 kcal/mol, ΔE 14 ± 1 kcal/mol
  C=C1S/C1=C\C   barrier 83 ± 2 kcal/mol, ΔE 5 ± 1 kcal/mol

Start: C/C=C(\C)[SiH](O)C(N)N
  C/C=C(\C)[SiH](O)C=N.N   barrier 58 ± 1 kcal/mol, ΔE 11 ± 1 kcal/mol  (loss of ammonia)
  C/C=C\C.NC(N)[SiH]=O   barrier 59 ± 1 kcal/mol, ΔE 45 ± 1 kcal/mol
  CC[C@]1(C)O[Si@@H]1C(N)N   barrier 66 ± 1 kcal/mol, ΔE 29 ± 1 kcal/mol
  CC[C@]1(C)O[Si@H]1C(N)N   barrier 72 ± 1 kcal/mol, ΔE 29 ± 1 kcal/mol

Start: BC(=C)CC(C)C(C)=O
  CC1=[O+][BH-]2CC2CC1C   barrier 44 ± 1 kcal/mol, ΔE -6 ± 1 kcal/mol
  B[C@H]1COC(=C)[C@H](C)C1   barrier 51 ± 1 kcal/mol, ΔE 8 ± 1 kcal/mol
  BC1COC(C)=C(C)C1   barrier 58 ± 1 kcal/mol, ΔE 3 ± 1 kcal/mol

Start: CC1=CC=NP(C)O1
  CC1(C)C=CN=PO1   barrier 51 ± 1 kcal/mol, ΔE 2 ± 1 kcal/mol  ([1,5] shift of a group)
  C=P/N=C\CC(C)=O   barrier 62 ± 1 kcal/mol, ΔE 33 ± 1 kcal/mol
  C[C@H]1[C@H]2N=PO[C@@]12C   barrier 67 ± 1 kcal/mol, ΔE 14 ± 1 kcal/mol
  C=C1C=CNP(C)O1   barrier 70 ± 1 kcal/mol, ΔE 3 ± 1 kcal/mol  ([1,5] hydrogen shift)
  CC1C=CN2CP2O1   barrier 71 ± 2 kcal/mol, ΔE 27 ± 1 kcal/mol

Start: C/N=C/CN.C/N=c1\ncos1
  C=N[C@]1([C@H](CN)NC)N=COS1   barrier 36 ± 1 kcal/mol, ΔE -13 ± 1 kcal/mol  (addition)
  C=N[C@H](CN)N(C)[C@H]1N=COS1   barrier 38 ± 1 kcal/mol, ΔE -2 ± 1 kcal/mol  (addition)